Computed reactions and barriers (electronic energies, gas phase; relative to separate molecules; ±3 kJ/mol)

CCC[PH:1]OC.CO/[N:3]=[CH:2]/C>>CCC[P:1](OC)[CH:2](C)[NH:3]OC
broken P1–H4; formed P1–C2, H4–N3
ΔE = -57 kJ/mol   activation energy 163 kJ/mol